Loss of acetaldehyde, calculated reaction energy (electronic energies, gas phase; products apart; closed-shell steps only; ±0.6 kcal/mol)

reaction energy in kcal/mol
CC(O)N=C=NC(=O)CO>>CC=O.N#CNC(=O)CO  +7.7
CC1OCCN(C)CO1>>CC=O.CN1CCOC1  +16.4
C=C(Cl)N(C)C(C)OC>>CC/C(Cl)=N/C.CC=O  -8.4
C=C([C@@H](C)Cl)[C@H](C)O>>C=CC(C)Cl.CC=O  +14.9
CCC1=C(CC(C)O)CC1>>CC=O.CCC1=C(C)CC1  +13.9
C/C(=C\Cl)COC(C)C>>C=C(C)C(C)Cl.CC=O  +4.3